Computed reactions, easiest found (electronic energies, gas phase; reactants and products apart; closed-shell steps only)

C=CCC(O)S.FC(Cl)C1=NC1

| product | barrier (kcal/mol) | reaction energy (kcal/mol) |
|---|---|---|
| O[C@H](S)/C=C/C[C@]1([C@@H](F)Cl)CN1 | 24.5 ± 0.9 | -35.4 ± 0.8 |
| C[C@H](C[C@@H](O)S)N1C=C1[C@H](F)Cl | 41.3 ± 0.8 | +9.3 ± 0.8 |

C=NC(C)(C=S)C(=C)[SiH3]

| product | barrier (kcal/mol) | reaction energy (kcal/mol) |
|---|---|---|
| C#N.C=C([SiH3])/C(C)=C/S | 32.8 ± 0.6 | -2.5 ± 0.6 |
| C=NC1(C)CS[SiH2]C1=C | 39.8 ± 0.6 | -42.1 ± 0.6 |
| C=C1[SiH2]N(C)C1(C)C=S | 51.0 ± 0.6 | -19.7 ± 0.6 |
| C#C[SiH3].C/N=C(/C)C=S | 56.5 ± 0.6 | +24.9 ± 0.6 |

C=C=NC(=O)Cl.N=C=C1NCO1

| product | barrier (kcal/mol) | reaction energy (kcal/mol) |
|---|---|---|
| C=C1N=C(Cl)OC(=N)C12NCO2 | 7.6 ± 0.9 | -63.2 ± 0.8 |

CC[C@H]1C[SiH2][C@H](N)C1

| product | barrier (kcal/mol) | reaction energy (kcal/mol) |
|---|---|---|
| CCC1C=C[SiH2]C1.N | 70.9 ± 0.6 | +9.1 ± 0.6 |
| CCC(C[SiH2-])CC=[NH2+] | 77.5 ± 2.1 | +68.7 ± 2.1 |
| CC[C@@H]1[CH-][C@@H]([NH3+])[SiH2]C1 | 80.9 ± 0.6 | +77.7 ± 0.6 |
| C=C(CC)C[SiH2][CH-][NH3+] | 87.1 ± 0.6 | +67.2 ± 0.6 |
| C/C=C/CC(N)[SiH2]C | 103.0 ± 0.6 | +12.6 ± 0.6 |

C/C(O)=C(/C)NC(C)C

| product | barrier (kcal/mol) | reaction energy (kcal/mol) |
|---|---|---|
| C=CC.CC(=N)C(C)O | 55.0 ± 0.7 | +13.2 ± 0.6 |
| CC(=O)C(C)NC(C)C | 62.5 ± 0.6 | -11.1 ± 0.6 |
| C=C(O)C(C)=N.CCC | 65.7 ± 2.1 | +5.3 ± 0.6 |
| C=C=C(C)NC(C)C.O | 80.7 ± 0.6 | +26.3 ± 0.6 |

C[C@H]1OC(=S)[C@@H](O)[C@H]2C=C12

| product | barrier (kcal/mol) | reaction energy (kcal/mol) |
|---|---|---|
| C/C=C1/[C@@H]2[C@H]1SC(=O)[C@H]2O | 19.8 ± 0.7 | -38.0 ± 0.7 |
| C=CC1=C[C@@H]1[C@H](O)C(=O)S | 31.8 ± 0.7 | -9.8 ± 0.7 |
| CC(OC(=S)C=O)C1=CC1 | 46.1 ± 0.8 | +5.6 ± 0.7 |

CN1CCC(=O)C1O

| product | barrier (kcal/mol) | reaction energy (kcal/mol) |
|---|---|---|
| CNCCC(=O)C=O | 38.9 ± 0.6 | +10.8 ± 0.6 |
| CCN(C)C=O.[C-]#[O+] | 73.7 ± 0.6 | -5.1 ± 0.6 |
| C[N+]12CCC1(O)[C-]2O | 90.5 ± 0.6 | +73.9 ± 0.6 |

BCC1(N)C=C(C)CC1

| product | barrier (kcal/mol) | reaction energy (kcal/mol) |
|---|---|---|
| C[C@H]1CC[C@]2(N)CB[C@H]12 | 15.1 ± 0.6 | +0.3 ± 0.6 |
| CC1=CCC(C[BH2-][NH3+])=C1 | 55.9 ± 0.7 | -18.2 ± 0.6 |
| BC[C@]12CC[C@H](C)[C@H]1N2 | 79.8 ± 0.6 | +10.6 ± 0.6 |
| BCC(=N)/C=C(/C)CC | 96.1 ± 0.6 | +9.4 ± 0.6 |